Computed reactions and barriers (gas phase, electronic energies; relative to the pair in contact; products in contact; closed-shell steps only)

reactant: CC(=O)Oc1cc[cH:1]o1.[NH4+:2]
product: CC(=O)/[O+]=C1/C=C[CH2:1]O1.[NH3:2]
bonds: broken N2-H3; formed C1-H3
barrier: 24.4 ± 0.7 kcal/mol
reaction energy: 16.4 ± 0.7 kcal/mol

reactant: CC(=O)Oc1occ[cH:1]1.[NH4+:2]
product: CC(=O)/[O+]=C1\OC=C[CH2:1]1.[NH3:2]
bonds: broken N2-H3; formed C1-H3
barrier: 28.8 ± 0.7 kcal/mol
reaction energy: 22.6 ± 0.7 kcal/mol

reactant: CC(=O)O[c:1]1ccco1.[NH4+:2]
product: CC(=O)O[CH:1]1C=CC=[O+]1.[NH3:2]
bonds: broken N2-H3; formed C1-H3
barrier: 33.8 ± 0.7 kcal/mol
reaction energy: 30.4 ± 0.7 kcal/mol

reactant: CC(=O)Oc1c[cH:1][cH:2]o1.[NH4+:3]
product: CC(=O)OC1=C[CH2:1][CH:2]([NH3+:3])O1
bonds: broken N3-H4; formed C1-H4, C2-N3
barrier: 37.9 ± 0.7 kcal/mol
reaction energy: 8.0 ± 0.7 kcal/mol

reactant: CC(=O)Oc1cc[cH:2][o:1]1.[O-]P(O)(O)=[O:3]
product: CC(=O)O/C(=C/C=[CH:2]/[O:3]P(=O)(O)O)[O-:1]
bonds: broken O1-C2; formed C2-O3
barrier: 43.6 ± 1.0 kcal/mol
reaction energy: 9.5 ± 1.0 kcal/mol

reactant: CC(=O)O[c:1]1ccc[o:2]1.[O-]P(O)(O)=[O:3]
product: CC(=O)O/[C:1](=C\C=C/[O-:2])[O:3]P(=O)(O)O
bonds: broken C1-O2; formed C1-O3
barrier: 61.5 ± 1.0 kcal/mol
reaction energy: 17.0 ± 1.0 kcal/mol

reactant: C[Si:2](C)(C)[CH:1]=O.[Br-:3]
product: C[Si:2](C)(C)[Br:3].O=[CH-:1]
bonds: broken C1-Si2; formed Si2-Br3
barrier: 59.6 ± 0.6 kcal/mol
reaction energy: 49.3 ± 0.6 kcal/mol

reactant: C[Si:2](C)([CH:1]=O)[CH3:3].[Br-:4]
product: C[Si-:2](C)[Br:4].[CH4:3].[O+]#[C-:1]
bonds: broken C1-Si2, C1-H5, Si2-C3; formed Si2-Br4, C3-H5
barrier: 88.4 ± 0.5 kcal/mol
reaction energy: 27.1 ± 0.5 kcal/mol

reactant: O[O-:2].c1coc([CH:1]2CCC2)c1
product: O[OH:2].c1coc([C-:1]2CCC2)c1
bonds: broken C1-H3; formed H3-O2
barrier: 7.2 ± 0.4 kcal/mol
reaction energy: 4.8 ± 0.4 kcal/mol

reactant: [O-:2][OH:3].c1c[cH:1]c(C2CCC2)o1
product: [OH2:3].c1c[c:1]([O-:2])c(C2CCC2)o1
bonds: broken C1-H4, O2-O3; formed C1-O2, H4-O3
barrier: 26.5 ± 0.5 kcal/mol
reaction energy: -88.4 ± 0.5 kcal/mol

reactant: [O-:3][OH:4].c1c[c:1](C2CCC2)[o:2]c1
product: C(/C=C\[C:1](C1CCC1)([O-:3])[OH:4])=[O:2]
bonds: broken C1-O2, O3-O4; formed C1-O3, C1-O4
barrier: 32.3 ± 0.5 kcal/mol
reaction energy: -76.1 ± 0.4 kcal/mol

reactant: [O-:3][OH:4].c1coc([CH:1]2CC[CH2:2]2)c1
product: [OH-:4].c1coc([CH:1]2CC[CH2:2][O:3]2)c1
bonds: broken C1-C2, O3-O4; formed C1-O3, C2-O3
barrier: 51.2 ± 0.5 kcal/mol
reaction energy: -62.0 ± 0.5 kcal/mol

reactant: [O-:3][OH:4].c1coc(C2C[CH2:1][CH2:2]2)c1
product: c1coc(C(C[CH2:1][O:3][O-:4])[CH3:2])c1
bonds: broken C1-C2, O4-H5; formed C1-O3, C2-H5
barrier: 65.4 ± 0.5 kcal/mol
reaction energy: -17.8 ± 0.5 kcal/mol

reactant: C=Cc1cc[cH:2][o:1]1.[Cl-:3]
product: C=C/C(=C/C=[CH:2]/[Cl:3])[O-:1]
bonds: broken O1-C2; formed C2-Cl3
barrier: 47.6 ± 0.6 kcal/mol
reaction energy: 24.4 ± 0.6 kcal/mol

reactant: C=C[c:1]1ccc[o:2]1.[Cl-:3]
product: C=C/[C:1](=C\C=C/[O-:2])[Cl:3]
bonds: broken C1-O2; formed C1-Cl3
barrier: 57.8 ± 0.6 kcal/mol
reaction energy: 21.8 ± 0.6 kcal/mol

reactant: C=[CH:3][c:1]1ccc[o:2]1.[Cl-:4]
product: C=[C:3]=[C:1]=C/C=C\[O-:2].[ClH:4]
bonds: broken C1-O2, C3-H5; formed H5-Cl4
barrier: 60.6 ± 0.6 kcal/mol
reaction energy: 54.1 ± 0.6 kcal/mol

reactant: C=Cc1c[cH:1][cH:3][o:2]1.[Cl-]
product: C=CC(C=[C:1]=[CH2:3])=[O:2].[Cl-]
bonds: broken C1-H4, O2-C3; formed C3-H4
barrier: 68.4 ± 0.6 kcal/mol
reaction energy: 29.6 ± 0.6 kcal/mol

reactant: C=[CH:2][c:1]1ccco1.[Cl-:3]
product: C=[CH:2][Cl:3].c1co[c-:1]c1
bonds: broken C1-C2; formed C2-Cl3
barrier: 87.2 ± 0.6 kcal/mol
reaction energy: 73.2 ± 0.6 kcal/mol

reactant: C[S-:2].O=C(c1ccco1)[CH3:1]
product: C[SH:2].[O-]C(c1ccco1)=[CH2:1]
bonds: broken C1-H3; formed H3-S2
barrier: 9.6 ± 0.7 kcal/mol
reaction energy: 5.7 ± 0.7 kcal/mol

reactant: CC(=O)[c:1]1ccc[o:2]1.C[S-:3]
product: C/C([O-])=[C:1](/C=C\C=[O:2])[S:3]C
bonds: broken C1-O2; formed C1-S3
barrier: 39.3 ± 0.8 kcal/mol
reaction energy: -16.9 ± 0.7 kcal/mol

reactant: CO[C:2](=O)[CH:1]=O.[Cl-]
product: CO[CH:2]=O.[Cl-].[O+]#[C-:1]
bonds: broken C1-C2, C1-H3; formed C2-H3
barrier: 54.0 ± 0.5 kcal/mol
reaction energy: -0.1 ± 0.5 kcal/mol

reactant: O=CC(=O)[O:1][CH3:2].[Cl-:3]
product: O=CC(=O)[O-:1].[CH3:2][Cl:3]
bonds: broken O1-C2; formed C2-Cl3
barrier: 62.8 ± 0.5 kcal/mol
reaction energy: 4.1 ± 0.5 kcal/mol

reactant: CO[C:2]([CH:1]=O)=[O:3].[Cl-:4]
product: CO[C:2]([C-:1]=O)([OH:3])[Cl:4]
bonds: broken C1-H5; formed C2-Cl4, O3-H5
barrier: 67.7 ± 0.5 kcal/mol
reaction energy: 60.8 ± 0.5 kcal/mol

reactant: O=Cc1cc[cH:1][s:2]1.[Cl-:3]
product: O=C/C(=C/C=[CH:1]/[Cl:3])[S-:2]
bonds: broken C1-S2; formed C1-Cl3
barrier: 51.7 ± 0.6 kcal/mol
reaction energy: 29.9 ± 0.6 kcal/mol

reactant: O=[CH:1][c:2]1ccc[s:3]1.[Cl-]
product: O=[c:1]1[cH:2]ccc[s:3]1.[Cl-]
bonds: broken C1-H4, C2-S3; formed C1-S3, C2-H4
barrier: 60.5 ± 0.6 kcal/mol
reaction energy: 0.1 ± 0.6 kcal/mol

reactant: O=C[c:1]1[cH:2]cc[s:3]1.[Cl-:4]
product: O=C[C:1]#[C:2]/C=C\[S-:3].[ClH:4]
bonds: broken C1-S3, C2-H5; formed H5-Cl4
barrier: 66.1 ± 0.6 kcal/mol
reaction energy: 56.8 ± 0.6 kcal/mol

reactant: O=Cc1c[cH:1][cH:2][s:3]1.[Cl-:4]
product: O=C/C(=C/[C:1]#[CH:2])[S-:3].[ClH:4]
bonds: broken C1-H5, C2-S3; formed H5-Cl4
barrier: 68.1 ± 0.6 kcal/mol
reaction energy: 59.1 ± 0.6 kcal/mol